Computed activation energies (electronic energies, gas phase; relative to separate molecules; closed-shell steps only; from a machine-learned potential)

Reactions of C=CC(=C=C/C(C)=C/C)C=C
  C=CC1=C2C=C(C)[C@@H](C)C[C@H]12   barrier 37.6 ± 0.4 kcal/mol
  C=C/C(C#C/C(C)=C/C)=C/C   barrier 45.8 ± 0.5 kcal/mol

* * *

Reactions of C=NOC(N)F.CC(=S)C1NP1
  C/C(SCNOC(N)F)=C1\NP1   barrier 34.7 ± 0.9 kcal/mol

* * *

Reactions of C=COCl.OCC(=S)C1=NOO1
  O/C=C(\SCCOCl)C1=NOO1   barrier 26.3 ± 0.8 kcal/mol

* * *

Reactions of [SiH3]CC1=NC[C@@]2(Cl)C[C@@H]1O2
  C=C/C(C[SiH3])=N\CC(=O)Cl   barrier 46.0 ± 0.7 kcal/mol
  C=C(Cl)C/N=C(\C=O)C[SiH3]   barrier 52.2 ± 2.1 kcal/mol

* * *

Reactions of CC1(C)CCNO1
  C=C(C)CCNO   barrier 66.2 ± 0.5 kcal/mol
  C=N.CCC(C)=O   barrier 71.9 ± 0.5 kcal/mol

* * *

Reactions of CP[C@@H]1CC[C@H]1C
  C=CC.C=CPC   barrier 65.3 ± 2.1 kcal/mol
  C=CCCCPC   barrier 92.7 ± 0.5 kcal/mol

* * *

Reactions of C=C1NCN(C)C1=O
  C=NC(=C)C(=O)NC   barrier 62.4 ± 0.6 kcal/mol
  CC1=NCN(C)C1=O   barrier 68.1 ± 0.6 kcal/mol
  C=C1[N-]C[NH+](C)C1=O   barrier 73.9 ± 0.6 kcal/mol
  Cc1[nH]c[n+](C)c1[O-]   barrier 75.5 ± 0.6 kcal/mol
  C=C(C=O)N/C=N/C   barrier 87.5 ± 0.6 kcal/mol

* * *

Reactions of CC(=C=C=O)CC=S
  CC1=C2C(=O)SC2C1   barrier 27.5 ± 2.1 kcal/mol
  CC1=CC(S)C1=C=O   barrier 40.4 ± 0.6 kcal/mol
  CC1C=CSC1=C=O   barrier 51.3 ± 2.1 kcal/mol
  C=C1CCSC1=C=O   barrier 56.9 ± 2.1 kcal/mol
  C=C=S.CC#CC=O   barrier 61.8 ± 0.6 kcal/mol

* * *

Reactions of C/C=N\C(CC)CO
  C=O.CC/C=N/CC   barrier 51.2 ± 0.6 kcal/mol
  CC[C@@H]1CO[C@@H](C)N1   barrier 52.2 ± 0.6 kcal/mol
  C=C.CC/N=C/CO   barrier 60.9 ± 0.6 kcal/mol
  C=C(CC)/N=C\C.O   barrier 75.9 ± 0.6 kcal/mol
  C=C/N=C/CO.CC   barrier 81.1 ± 0.6 kcal/mol
  C=C/N=C\CO.CC   barrier 85.0 ± 0.6 kcal/mol

* * *

Reactions of CC(=S)/C=C1\OOS(=O)N1C
  CC(=S)/C=C(\[O-])[N+](C)=S(=O)=O   barrier 2.5 ± 0.8 kcal/mol

* * *

Reactions of C[C@@H]1O[C@]2(OC#N)ON1[C@H]2C
  C/C=[N+](\[O-])C(C)C(=O)OC#N   barrier 24.8 ± 0.8 kcal/mol
  C/C=N/C(C)OC(=O)OC#N   barrier 27.1 ± 2.2 kcal/mol

* * *

Reactions of CC/C=C(\N)C(=S)CF
  CC/C=C(N)/C(S)=C\F   barrier 57.5 ± 0.6 kcal/mol
  CCCC(=N)C(=S)CF   barrier 72.1 ± 0.6 kcal/mol